Calculated reaction path (gas phase, no zero-point energy; machine-learned potential, ±0.8 kcal/mol)

C#C[C@H](Br)[C@@H](C)CC → CCC(C)C=C=CBr ([1,3] shift of a group)

19
reactant, positions in Å
C -0.1 3.3 -0.3
C 0.5 2.3 -0.1
C 1.2 1.0 0.1
Br 2.9 1.2 -1.0
C 0.4 -0.2 -0.3
C 1.2 -1.5 -0.1
C -0.9 -0.2 0.5
C -1.8 -1.3 0.1
H -0.7 4.2 -0.4
H 1.6 1.0 1.1
H 0.2 -0.1 -1.4
H 0.7 -2.4 -0.4
H 2.1 -1.5 -0.7
H 1.5 -1.6 1.0
H -0.6 -0.3 1.6
H -1.4 0.7 0.4
H -2.8 -1.3 0.6
H -1.4 -2.3 0.3
H -2.1 -1.3 -1.0

19
transition state, 49.8 kcal/mol above the reactant
C 0.6 3.3 -0.8
C 0.4 2.4 -0.1
C 0.8 1.1 0.4
Br 2.8 1.8 -1.6
C 0.2 -0.1 -0.1
C 1.2 -1.3 -0.1
C -1.1 -0.4 0.7
C -1.9 -1.6 0.2
H 0.6 4.2 -1.3
H 1.4 1.0 1.2
H -0.2 0.0 -1.2
H 0.7 -2.2 -0.5
H 2.0 -1.0 -0.7
H 1.5 -1.5 0.9
H -0.8 -0.6 1.8
H -1.7 0.4 0.7
H -2.8 -1.8 0.8
H -1.3 -2.6 0.4
H -2.1 -1.5 -0.8

19
product, -0.5 kcal/mol relative to the reactant
C 1.4 3.0 -1.2
C 1.1 2.0 -0.4
C 0.8 1.0 0.4
Br 3.1 3.0 -2.2
C 0.1 -0.2 -0.1
C 1.0 -1.4 0.0
C -1.2 -0.4 0.8
C -2.0 -1.6 0.3
H 0.8 3.9 -1.4
H 1.1 1.1 1.4
H -0.2 -0.1 -1.1
H 0.6 -2.3 -0.3
H 1.9 -1.3 -0.6
H 1.4 -1.6 1.1
H -0.9 -0.5 1.8
H -1.8 0.5 0.7
H -2.9 -1.6 0.9
H -1.5 -2.5 0.4
H -2.3 -1.5 -0.7

Changing bonds at start, saddle and product (Å; atoms numbered as listed): C3-Br4 1.97, 2.91, 3.94; C1-Br4 3.76, 2.79, 1.90


COS(=O)(=O)OC[Si](C)(C)C → COS1(=O)(O[Si](C)(C)C)CO1

25
reactant, positions in Å
C -2.1 3.4 -1.1
O -2.1 2.7 0.1
S -1.7 1.2 0.0
O -2.2 0.6 -1.1
O -1.9 0.6 1.3
O -0.1 1.4 -0.2
C 0.6 0.3 -0.8
Si 0.9 -1.2 0.3
C 1.3 -0.6 2.0
C 2.4 -2.0 -0.5
C -0.6 -2.3 0.3
H -1.1 3.5 -1.5
H -2.8 3.0 -1.8
H -2.5 4.4 -0.8
H 1.6 0.8 -1.0
H 0.1 0.1 -1.7
H 2.2 0.1 2.0
H 1.5 -1.4 2.7
H 0.5 -0.0 2.5
H 3.3 -1.4 -0.4
H 2.2 -2.3 -1.5
H 2.6 -3.0 0.1
H -1.4 -1.8 0.8
H -0.3 -3.2 0.9
H -0.8 -2.6 -0.7

25
transition state, 53.0 kcal/mol above the reactant
C -2.1 3.3 -1.0
O -1.3 2.5 -0.1
S -0.8 1.1 -0.6
O -1.9 0.4 -1.1
O -0.2 0.7 0.7
O 0.2 1.6 -1.7
C 0.8 0.1 -1.7
Si 0.5 -0.9 0.7
C 0.4 -1.0 2.6
C 2.4 -1.2 0.4
C -0.6 -2.2 0.0
H -1.5 3.6 -1.9
H -3.0 2.6 -1.3
H -2.5 4.1 -0.5
H 1.8 0.2 -1.7
H 0.4 -0.3 -2.7
H 1.0 -0.3 3.1
H 0.7 -2.0 2.9
H -0.6 -0.9 2.9
H 2.9 -0.2 0.5
H 2.6 -1.6 -0.6
H 2.8 -1.8 1.2
H -1.6 -2.0 0.3
H -0.4 -3.2 0.5
H -0.6 -2.3 -1.0

25
product, +38.4 kcal/mol relative to the reactant
C -2.1 3.1 -1.0
O -1.2 2.3 -0.2
S -0.6 1.0 -1.0
O -1.8 0.3 -1.3
O 0.1 0.6 0.4
O 0.2 1.8 -2.0
C 0.6 0.4 -2.1
Si 0.6 -1.0 0.9
C 0.3 -0.8 2.8
C 2.4 -1.2 0.6
C -0.5 -2.2 0.2
H -1.6 3.5 -1.9
H -2.9 2.5 -1.3
H -2.4 3.9 -0.3
H 1.6 0.2 -1.8
H 0.3 -0.1 -3.0
H 0.9 -0.0 3.2
H 0.5 -1.7 3.3
H -0.8 -0.6 3.0
H 2.9 -0.3 0.8
H 2.5 -1.4 -0.5
H 2.7 -2.1 1.1
H -1.6 -2.1 0.4
H -0.2 -3.2 0.5
H -0.4 -2.3 -0.9

Bond lengths, start to saddle to product (Å; atoms in order): C7-Si8 1.91, 2.65, 3.33; S3-C7 2.58, 2.16, 1.76; O5-Si8 3.49, 1.78, 1.70